Computed reactions, easiest found (electronic energies, gas phase; reactants and products apart; closed-shell steps only; from a machine-learned potential)

S=CC1=CCC1.SC[C@H]1C[C@H]1Br
- S[C@H](SC[C@H]1C[C@H]1Br)C1=CCC1: energy change -15 ± 1 kcal/mol, barrier 29 ± 1 kcal/mol  (addition)
- S/C=C1/CC[C@@H]1[C@@]1(Br)C[C@@H]1CS: energy change -24 ± 1 kcal/mol, barrier 37 ± 1 kcal/mol  (addition)
- S/C=C1/CC[C@@H]1[C@@H]1[C@@H](Br)[C@H]1CS: energy change -23 ± 1 kcal/mol, barrier 41 ± 1 kcal/mol  (addition)
- SC[C@@H]1[C@H](Br)[C@@H]1SC=C1CCC1: energy change -17 ± 1 kcal/mol, barrier 51 ± 1 kcal/mol  (addition)
- S=C[C@@H]1CC[C@H]1SC[C@H]1C[C@H]1Br: energy change -22 ± 1 kcal/mol, barrier 54 ± 1 kcal/mol  (addition)

---

C[Si@](N=O)(N=S)[C@@]1(O)CC1=O
- C=C(O)C(=O)[Si](C)(N=O)N=S: energy change -25 ± 2 kcal/mol, barrier 10 ± 2 kcal/mol
- C[Si@]1(N=O)NSOC2=C[C@@]21O: energy change 5 ± 2 kcal/mol, barrier 52 ± 2 kcal/mol

---

C=CCN(N)C1(C)CNO1
- C=CCN(N)C(C)=O.C=N: energy change -44 ± 1 kcal/mol, barrier 44 ± 2 kcal/mol  (retro-[2+2] cycloaddition)
- C=C/C=N/C1(C)CNO1.N: energy change -16 ± 1 kcal/mol, barrier 62 ± 1 kcal/mol  (loss of ammonia)
- C[C@]12C[C@H](CNO1)CN2N: energy change -38 ± 1 kcal/mol, barrier 69 ± 1 kcal/mol